Computed reactions, easiest found (gas phase, no zero-point energy; products apart; closed-shell steps only; machine-learned potential, ±0.6 kcal/mol)

reaction, reaction energy, barrier (kcal/mol)
C[SiH2][C@](C)(N)[C@](C)(O)C=N -> [CH2-][C@]([NH3+])([SiH2]C)[C@](C)(O)C=N | 63.0 | 67.8
C[SiH2][C@](C)(N)[C@](C)(O)C=N -> C=C(C=N)C(C)(N)[SiH2]C.O | 16.1 | 75.4
C[SiH2][C@](C)(N)[C@](C)(O)C=N -> C=N.C[SiH2]C(C)(N)C(C)=O | 15.4 | 92.2
C[SiH2][C@](C)(N)[C@](C)(O)C=N -> CC(=O)C=N.C[SiH2]C(C)N | 16.1 | 93.0
C[SiH2][C@](C)(N)[C@](C)(O)C=N -> C.C[SiH2]C(C)(N)C(=O)C=N | 11.3 | 95.4
NCC1=CCNC1=O -> NCC1=C([O-])[NH+]=CC1 | 36.9 | 51.0
NCC1=CCNC1=O -> NCC1=CCN=C1O | 11.7 | 53.8
NCC1=CCNC1=O -> C=C1C=CNC1=O.N | 14.1 | 72.0
NCC1=CCNC1=O -> NCC1=C([O-])[NH2+]C=C1 | 39.5 | 72.7
NCC1=CCNC1=O -> NC/C=C/CN=C=O | 18.9 | 89.9
NCC1=CCNC1=O -> C=N.O=C1C=CCN1 | 26.1 | 109.2